Calculated reaction path (gas phase, no zero-point energy; machine-learned potential, ±0.6 kcal/mol)

F[C@H]1[C@H]2[C@H](Cl)[C@H]12 → F[C@@H]1C=C[C@H]1Cl

10
reactant, positions in Å
C 0.43 -0.27 -0.66
C -0.98 0.11 -0.52
C -0.31 -0.43 0.67
C 0.94 0.35 0.59
Cl -1.50 1.82 -0.60
F 2.04 -0.26 1.13
H 0.91 -0.98 -1.30
H -1.71 -0.51 -1.01
H -0.53 -1.30 1.26
H 0.97 1.42 0.74

10
transition state, 38.5 kcal/mol above the reactant
C 0.36 -0.17 -0.79
C -0.97 -0.32 -0.45
C -0.47 -0.59 0.82
C 0.81 0.18 0.60
Cl -1.12 2.03 -1.08
F 1.96 -0.41 1.03
H 0.94 -0.52 -1.64
H -1.86 -0.58 -1.00
H -0.77 -1.25 1.62
H 0.79 1.23 0.84

10
product, -17.6 kcal/mol relative to the reactant
C 0.18 0.22 -0.87
C -1.02 -0.53 -0.36
C -0.55 -0.65 0.88
C 0.65 0.22 0.61
Cl -0.13 1.82 -1.59
F 1.88 -0.36 0.82
H 0.84 -0.32 -1.53
H -1.93 -0.83 -0.86
H -0.89 -1.15 1.78
H 0.65 1.20 1.07

Changing bonds at start, saddle and product (Å; atoms numbered as listed): C1-C3 1.53, 1.86, 2.09; C2-Cl5 1.79, 2.44, 2.80; C1-Cl5 2.85, 2.67, 1.78


OC1(Br)CCNC(=S)C1 → Br.O=C1CCNC(=S)C1 (loss of hydrogen bromide)

17
reactant, positions in Å
O 1.80 1.22 -0.15
C 0.79 0.47 -0.73
Br 1.02 0.48 -2.72
C 0.95 -0.97 -0.21
C -0.39 -1.51 0.27
N -0.98 -0.58 1.21
C -1.07 0.73 0.94
S -1.65 1.86 1.98
C -0.60 1.05 -0.46
H 1.68 2.14 -0.39
H 1.63 -0.92 0.64
H 1.38 -1.61 -0.97
H -0.25 -2.46 0.78
H -1.06 -1.68 -0.58
H -1.29 -0.88 2.12
H -1.30 0.60 -1.16
H -0.60 2.12 -0.62

17
transition state, 28.7 kcal/mol above the reactant
O 1.90 1.12 -0.44
C 0.82 0.44 -0.41
Br 0.92 1.34 -3.11
C 0.96 -0.99 -0.03
C -0.38 -1.56 0.42
N -1.02 -0.60 1.31
C -1.15 0.70 0.98
S -1.89 1.83 1.90
C -0.54 1.03 -0.38
H 1.75 1.82 -1.15
H 1.72 -1.05 0.76
H 1.36 -1.51 -0.90
H -0.23 -2.49 0.97
H -1.01 -1.77 -0.44
H -1.45 -0.90 2.17
H -1.15 0.54 -1.15
H -0.53 2.09 -0.57

17
product, 3.5 kcal/mol relative to the reactant
O 1.82 0.68 -1.07
C 0.91 0.22 -0.43
Br 0.81 2.75 -3.49
C 1.03 -1.11 0.28
C -0.35 -1.66 0.64
N -1.09 -0.65 1.38
C -1.16 0.63 1.00
S -1.98 1.78 1.84
C -0.42 0.94 -0.28
H 1.40 1.98 -2.44
H 1.60 -0.94 1.19
H 1.59 -1.79 -0.36
H -0.26 -2.54 1.27
H -0.89 -1.95 -0.26
H -1.60 -0.90 2.21
H -1.04 0.59 -1.12
H -0.29 2.01 -0.40

Bond lengths, start to saddle to product (Å; atoms in order): O1-H10 0.96, 1.01, 1.93; C2-Br3 2.00, 2.85, 3.97; Br3-H10 2.93, 2.18, 1.43


CC1(C)OCN2CCC21 → CC1(C)CCCN=CO1

22
reactant, positions in Å
C 1.03 -0.41 -1.62
C 0.78 -0.31 -0.12
C 1.71 -1.25 0.64
O 1.04 1.04 0.26
C 0.23 1.28 1.41
N -1.02 0.61 1.19
C -1.84 1.19 0.08
C -1.82 -0.17 -0.64
C -0.69 -0.56 0.32
H 2.09 -0.24 -1.82
H 0.46 0.35 -2.15
H 0.75 -1.39 -1.99
H 1.53 -2.28 0.34
H 1.56 -1.17 1.71
H 2.75 -1.00 0.42
H 0.10 2.36 1.51
H 0.71 0.88 2.30
H -2.80 1.57 0.41
H -1.30 1.96 -0.47
H -1.61 -0.17 -1.70
H -2.72 -0.75 -0.45
H -0.78 -1.53 0.81

22
transition state, 59.8 kcal/mol above the reactant
C 1.13 -0.32 -1.63
C 0.75 -0.39 -0.15
C 1.78 -1.22 0.62
O 0.82 0.98 0.29
C 0.12 1.28 1.47
N -1.31 1.45 1.36
C -1.80 1.29 0.02
C -1.87 -0.21 -0.33
C -0.62 -0.96 0.01
H 2.11 0.16 -1.73
H 0.40 0.27 -2.18
H 1.17 -1.32 -2.06
H 1.78 -2.25 0.26
H 1.55 -1.23 1.68
H 2.77 -0.79 0.48
H 0.53 2.22 1.84
H 0.29 0.52 2.25
H -2.80 1.71 -0.04
H -1.15 1.79 -0.70
H -2.10 -0.31 -1.40
H -2.70 -0.66 0.21
H -0.69 -2.03 0.15

22
product, -14.2 kcal/mol relative to the reactant
C 0.98 -0.17 -1.53
C 0.79 -0.29 -0.03
C 1.92 -1.11 0.58
O 0.95 1.05 0.53
C 0.04 1.57 1.39
N -1.21 1.72 1.21
C -1.72 1.30 -0.09
C -1.79 -0.22 -0.21
C -0.55 -0.91 0.35
H 1.94 0.29 -1.74
H 0.20 0.43 -1.99
H 0.97 -1.16 -1.98
H 1.92 -2.12 0.17
H 1.81 -1.16 1.66
H 2.88 -0.64 0.36
H 0.49 1.93 2.31
H -0.61 -0.93 1.45
H -2.71 1.73 -0.21
H -1.07 1.70 -0.87
H -1.92 -0.48 -1.27
H -2.66 -0.60 0.32
H -0.52 -1.95 0.03

Bond lengths, start to saddle to product (Å; atoms in order): C5-H17 1.09, 1.10, 2.58; N6-C9 1.50, 2.85, 2.84; C9-H17 2.82, 2.83, 1.09